Isomers, calculated energies in kcal/mol (gas phase, electronic energies; best shapes found; ±0.5 kcal/mol)

CSC1=CCC=C1F  0.0
CSC1=C(F)CC=C1  1.4
CSC1=CC=CC1F  4.1
C=[S+][C-]1C=CCC1F  29.3

O=C[SiH2]CC(=O)Br  0.0
OC1OC(Br)=C[SiH2]1  11.0
O=C[SiH2]/C=C(\O)Br  18.5
OC1(Br)C[SiH]=CO1  31.7